Computed reactions, easiest found (gas phase, electronic energies; relative to separate molecules; ±4 kJ/mol)

Start: C=CC=C.O=C(F)Cc1ccc(Cl)cc1

| product | barrier (kJ/mol) | reaction energy (kJ/mol) | kind |
|---|---|---|---|
| O=C(F)CC1=CC=C(Cl)[C@H]2CC=CC[C@@H]12 | 152 | -50 | [4+2] cycloaddition |
| C=C=CCOC(F)Cc1ccc(Cl)cc1 | 255 | 73 | addition |


Start: C=P(C)(C)C.CC(C)CC(=O)F

| product | barrier (kJ/mol) | reaction energy (kJ/mol) | kind |
|---|---|---|---|
| CC(C)/C=C(\F)OP(C)(C)(C)C | 41 | -18 | addition |


Start: CP(C)CC(=O)F.NN

| product | barrier (kJ/mol) | reaction energy (kJ/mol) | kind |
|---|---|---|---|
| CP(C)CC(O)(F)NN | 120 | -45 | addition |